[1,3] hydrogen shift, calculated barrier (gas phase, electronic energies; closed-shell steps only; ±0.6 kcal/mol)

barrier in kcal/mol
C=C(CC)NCl → CC/C(C)=N\Cl: 50.3
CC=C=C(N)C1=NC1 → CC=C=C(N)C1=CN1: 63.5
[C-]#[N+]CC(C)=O → [C-]#[N+]/C=C(\C)O: 63.7
CCON(C)C(C)=N → C=C(N)N(C)OCC: 65.4
CC(=O)/[O+]=C/C[Si](C)(C)C → CC(=O)[OH+]/C=C\[Si](C)(C)C: 65.4
C=C(Cl)C(=O)CN(C)[SiH3] → C=C(Cl)/C(O)=C\N(C)[SiH3]: 66.5
C/N=N/C1CO1 → CN/N=C1\CO1: 66.9
CC1CCCC(=O)S1 → CC1CCC=C(O)S1: 68.5
CC(=O)CC(Cl)CC=O → C=C(O)CC(Cl)CC=O: 70.1
[C-]#[N+]CC(C)=O → [C-]#[N+]CC(=C)O: 71.4